Computed barriers and reaction energies (electronic energies, gas phase; relative to separate molecules; closed-shell steps only; ±0.7 kcal/mol)

CCC[C:1]1([NH2:2])/C(=C\S)C[CH2:3]1 → CCC[C:1](/C(=C\S)C[CH3:3])=[NH:2] (rearrangement): broken C1–C3, N2–H4; formed C3–H4; Ea = 87 kcal/mol; ΔE -9 kcal/mol

CCC1=[CH:1]O[CH:2]([Br:3])N=C1 → CCC1=CN=[CH:2]O[CH:1]1[Br:3] ([1,5] shift of a group): broken C2–Br3; formed C1–Br3; Ea = 19 kcal/mol; ΔE -4 kcal/mol

CCC1=C[O:1][CH:2](Br)N=C1 → CC/C(C=[O:1])=C/N=[CH:2]\Br (ring opening): broken O1–C2; Ea = 24 kcal/mol; ΔE 6 kcal/mol

CCC1=[CH:1]O[CH:2](Br)N=C1 → CCC1=CN=[C:2](Br)O[CH2:1]1 ([1,5] hydrogen shift): broken C2–H3; formed C1–H3; Ea = 55 kcal/mol; ΔE 3 kcal/mol

CC[C:1]1=COC(Br)N=[CH:2]1 → CC/[CH:1]=C/OC(Br)[N+]#[C-:2] (rearrangement): broken C1–C2, C2–H3; formed C1–H3; Ea = 99 kcal/mol; ΔE 35 kcal/mol

FC([OH:1])=[C:2]1CC1.NOCC=[C:3]=[S:4] → NOC/C=[C:3](/[C:2]1(C(F)=[O:1])CC1)[SH:4] (addition): broken O1–H5; formed C2–C3, H5–S4; Ea = 3 kcal/mol; ΔE -64 kcal/mol

FC([OH:1])=[C:2]1CC1.NOC[CH:3]=[C:4]=S → NOC[CH2:3][C:4](=S)[C:2]1(C(F)=[O:1])CC1 (addition): broken O1–H5; formed C2–C4, H5–C3; Ea = 19 kcal/mol; ΔE -67 kcal/mol

FC([OH:1])=[C:2]1CC1.NOC[CH:3]=[C:4]=S → NOC[CH:3]([C:2]1(C(F)=[O:1])CC1)[CH:4]=S (addition): broken O1–H5; formed C2–C3, H5–C4; Ea = 28 kcal/mol; ΔE -63 kcal/mol